Calculated relative energies of isomers, kcal/mol (gas phase, no zero-point energy; best shapes found; from a machine-learned potential, ±0.7 kcal/mol)

isomer,energy
COC(C)(C)/C=C(/N)O,0.0
CO/C(=C(/N)O)C(C)C,1.6
CO/C(=C(/[NH3+])[O-])C(C)C,28.4

---

isomer,energy
c1c[nH]c(-c2cccs2)c1,0.0
C1=CC(c2cccs2)=NC1,11.9
C1=CC(c2cccs2)N=C1,20.0
C1=C/C(=C2/CC=CS2)N=C1,25.5

---

isomer,energy
CCC(=O)OCCl,0.0
CC(=O)COCCl,17.4
CC(C=O)OCCl,21.4
C=CC(O)OCCl,25.8
C[C@@H]1O[C@@H]1OCCl,36.8

---

isomer,energy
CC(C)(C)c1ccc(C#N)[nH]1,0.0
CC(C)(C)C1=NC(C#N)C=C1,18.6
CC(C)(C)C1C=CC(C#N)=N1,19.0
[C-]#[N+]c1ccc(C(C)(C)C)[nH]1,24.8
CC(C)(C)C=C=CC(=N)C#N,46.4